Calculated reactions, lowest barriers found (electronic energies, gas phase; reactants and products apart; closed-shell steps only; machine-learned potential)

C/C(O)=C(/P)Br.OC1C/C1=N/Br

| product | barrier (kcal/mol) | reaction energy (kcal/mol) | kind |
|---|---|---|---|
| C[C@](O)(C(=P)Br)[C@@]1(NBr)C[C@H]1O | 27 ± 1 | -21 ± 1 | addition |

C=C(C=S)C(C)OC(=O)OC

| product | barrier (kcal/mol) | reaction energy (kcal/mol) | kind |
|---|---|---|---|
| C=CC(=C)C=S.COC(=O)O | 50 ± 1 | 17 ± 1 |  |
| CO[C@]12OCC(=CS1)[C@@H](C)O2 | 58 ± 1 | 56 ± 1 |  |
| CO[C@]12CC(=CSO1)[C@@H](C)O2 | 73 ± 1 | 64 ± 1 |  |
| CO[C@]1(O)CC(=C=S)[C@H](C)O1 | 77 ± 1 | 16 ± 1 |  |
| COC1(O)CC(C=S)=C(C)O1 | 80 ± 1 | 1 ± 1 |  |

C/C(Cl)=N/CN.C=C(F)C(N)O

| product | barrier (kcal/mol) | reaction energy (kcal/mol) | kind |
|---|---|---|---|
| C[C@](Cl)(C[C@H](F)[C@@H](N)O)/N=C/N | 32 ± 1 | -35 ± 1 | addition |
| C[C@@](Cl)(/N=C/N)[C@@](C)(F)[C@H](N)O | 40 ± 1 | -33 ± 1 | addition |

S/N=C1/COCCS1

| product | barrier (kcal/mol) | reaction energy (kcal/mol) | kind |
|---|---|---|---|
| C=C(NS)SCC=O | 65 ± 1 | 10 ± 1 |  |
| SNC1=COCCS1 | 66 ± 1 | 9 ± 1 | [1,3] hydrogen shift |
| C=COCC(=S)NS | 67 ± 1 | 9 ± 1 |  |
| N#CCOCCSS | 69 ± 2 | -5 ± 1 |  |
| C=CS/C(CO)=N\S | 76 ± 1 | 11 ± 1 |  |

COP(Cl)[C@]1(F)CO[C@H]1C

| product | barrier (kcal/mol) | reaction energy (kcal/mol) | kind |
|---|---|---|---|
| C=C(F)P(Cl)OC.CC=O | 63 ± 2 | 7 ± 1 | retro-[2+2] cycloaddition |
| C=CC(F)(CO)P(Cl)OC | 65 ± 1 | -6 ± 1 |  |
| C/C=C(\F)P(Cl)OC.C=O | 66 ± 1 | 11 ± 1 | retro-[2+2] cycloaddition |

CC(CO)(ON)OCCN

| product | barrier (kcal/mol) | reaction energy (kcal/mol) | kind |
|---|---|---|---|
| CC(CO)([NH2+][O-])OCCN | 63 ± 2 | 14 ± 1 | [1,2] shift of a group |
| C=O.CC(ON)OCCN | 100 ± 1 | 20 ± 1 | loss of formaldehyde |